[R]CS with 1,3-butadiene (addition): computed barriers for 10 substituents R (electronic energies, gas phase; relative to separate molecules; closed-shell steps only; lowest routes found; machine-learned potential)

R = cyano: C=CC=C.N#CCS → C=CCCSCC#N

barrier, kcal/mol
C=CC=C.N#CCS → C=CCCSCC#N: 51.9 ± 0.6
C=CC=C.OCCCS → C=CCCSCCCO: 52.8 ± 0.7
C=CC=C.OCS → C=CCCSCO: 54.9 ± 0.5
C=CC=C.CN(C)CS → C=CCCSCN(C)C: 56.0 ± 0.6
C=CC=C.C[Si](C)(C)CS → C=CCCSC[Si](C)(C)C: 59.0 ± 0.7
C=CC=C.CP(C)CS → C=CCCSCP(C)C: 48.4 ± 0.7
C=CC=C.SCBr → C=CCCSCBr: 53.5 ± 0.5
C=CC=C.SCc1ccc(Cl)cc1 → C=CCCSCc1ccc(Cl)cc1: 53.8 ± 0.9
C=CC=C.CS → C=CCCSC: 50.0 ± 0.5
C=CC=C.[SiH3]CS → C=CCCSC[SiH3]: 47.6 ± 0.6